Lowest calculated barriers found (electronic energies, gas phase; relative to separate molecules; products apart, ions in contact; closed-shell steps only; machine-learned potential)

NCn1o[nH]ssc1=O.N[C@H]1[C@@H]2NO[C@H]12

| product | reaction energy (kJ/mol) | barrier (kJ/mol) | kind |
|---|---|---|---|
| NCN1ONSS[C@@]1(O)N[C@H]1[C@@H]2NO[C@@H]21 | -23 ± 4 | 131 ± 4 | addition |


CCC(C)(C)/C=C/O/C=C/Cl

| product | reaction energy (kJ/mol) | barrier (kJ/mol) | kind |
|---|---|---|---|
| C#CC(C)(C)CC.O=CCCl | +76 ± 3 | 244 ± 3 |  |
| C#CCl.CCC(C)(C)CC=O | +112 ± 3 | 283 ± 3 |  |
| CCC(C)(C)[C@H]1O[C@@H]1/C=C/Cl | -6 ± 3 | 295 ± 9 |  |


C=C=C(C)CCC=S

| product | reaction energy (kJ/mol) | barrier (kJ/mol) | kind |
|---|---|---|---|
| CC1=C2CSC2CC1 | -97 ± 2 | 105 ± 9 |  |
| C=C1CCC(S)C1=C | -117 ± 2 | 119 ± 2 |  |
| C=CC1(C)CC=CS1 | -121 ± 2 | 179 ± 2 |  |


C=C1CCCN1[SiH3]

| product | reaction energy (kJ/mol) | barrier (kJ/mol) | kind |
|---|---|---|---|
| C=CC/C(C)=N/[SiH3] | +60 ± 2 | 348 ± 9 |  |
| CC1=[N+]([SiH3])[CH-]CC1 | +152 ± 2 | 351 ± 2 | [1,4] hydrogen shift |
| C=C1C[CH-]C[NH+]1[SiH3] | +361 ± 2 | 370 ± 2 | hydrogen shift |
| C=C.[SiH3]N=C1CC1 | +252 ± 2 | 397 ± 2 | loss of ethylene |
| C[C@]12C[C@H]1CN2[SiH3] | +148 ± 2 | 401 ± 9 |  |


C=CC([O-])(O)Cc1ccc(N)cc1

| product | reaction energy (kJ/mol) | barrier (kJ/mol) | kind |
|---|---|---|---|
| C=CC(=O)Cc1[c-]cc(N)cc1.O | +112 ± 4 | 119 ± 4 | loss of water |


CCOC(C)P.CCOOBr

| product | reaction energy (kJ/mol) | barrier (kJ/mol) | kind |
|---|---|---|---|
| CCOO[PH2](Br)C(C)OCC | -204 ± 3 | 68 ± 3 |  |


C/N=C(\F)CC(C)C

| product | reaction energy (kJ/mol) | barrier (kJ/mol) | kind |
|---|---|---|---|
| C=C(F)NC.C=CC | +145 ± 2 | 263 ± 2 | loss of propene |
| CN/C(F)=C/C(C)C | +44 ± 2 | 296 ± 2 | [1,3] hydrogen shift |
| CN[C@@]1(F)C[C@@H](C)C1 | +46 ± 2 | 417 ± 2 |  |


C=CC(=N)C=C.S=C=C1NC1S

| product | reaction energy (kJ/mol) | barrier (kJ/mol) | kind |
|---|---|---|---|
| C=C/C([NH-])=C\CC(=S)C1=[NH+]C1S | +14 ± 9 | 69 ± 4 | addition |
| C=C/C([NH-])=C/CC(=S)C1=[NH+]C1S | +4 ± 9 | 95 ± 9 | addition |
| C=CC(=N)[C@H](C)C(=S)C1=N[C@H]1S | -161 ± 4 | 100 ± 4 | addition |